Calculated reaction energies (gas phase, electronic energies; reactants and products apart; ±0.015 eV)

reaction, reaction energy (eV)
C=N.O=CO -> NCOC=O | -0.85
C=N.O=CO -> C=NC(O)O | -0.08
C=N.O=CO -> CNOC=O | +0.86
N=CCN.O=CO -> NCC(N)OC=O | -0.68
N=CCN.O=CO -> NC/C=N/C=O.O | +0.31